Calculated relative energies of isomers, eV (gas phase, no zero-point energy; best shapes found; ±0.02 eV)

| isomer | energy |
|---|---|
| O=CC1=CC=CCC1=O | 0.00 |
| O=C=C1CC=CCC1=O | 0.16 |
| C=CC1CC(=C=O)C1=O | 1.24 |
| O=C=C1C=C[C@@H]2C[C@]12O | 1.35 |
| O=C=C/C=C\CC=C=O | 1.40 |
| O=C=C=C/C=C\CC=O | 1.99 |

| isomer | energy |
|---|---|
| CC(C)C(=O)C=C=N[SiH3] | 0.00 |
| CC(C)c1cc([SiH3])no1 | 0.84 |
| CC(C)C1=C[CH-][N+](=[SiH2])O1 | 2.03 |
| CC(C)=C=C/C([SiH3])=N\O | 2.61 |
| CC(C)C1=CC(=[SiH2])NO1 | 2.70 |

| isomer | energy |
|---|---|
| CS(=O)CC(N)=O | 0.00 |
| CS(=O)CC(=N)O | 0.62 |
| C[S+](O)/C=C(/N)[O-] | 0.84 |
| CS(=O)/C=C(\N)O | 0.87 |
| [CH2-][S+](C)OC(N)=O | 0.99 |
| C[S+](O)/C=C(\N)[O-] | 1.13 |
| [CH2-][S+](O)CC(N)=O | 1.32 |

| isomer | energy |
|---|---|
| CS[C@@H]1CC[C@H](C)C1=O | 0.00 |
| CSC1CCC(C)=C1O | 0.43 |
| C=CCCC(C=O)SC | 1.13 |

| isomer | energy |
|---|---|
| CSC(=O)C=C=N | 0.00 |
| CSc1ccno1 | 0.56 |
| CO/N=C\C=C=S | 2.12 |

| isomer | energy |
|---|---|
| CC1CCC(=O)N1 | 0.00 |
| O=C1CCCCN1 | 0.07 |
| C=CCCC(N)=O | 0.69 |
| N=C1CCCCO1 | 0.90 |
| NC1(O)CC=CC1 | 1.04 |
| C=CCCC(=N)O | 1.19 |
| NC1CC=CCO1 | 1.33 |
| N[C@@]12CC[C@@H](C1)O2 | 1.69 |
| C=CC/C=C(/N)O | 1.69 |
| C=CCOC(=C)N | 2.12 |